Computed reactions, easiest found (gas phase, no zero-point energy; products apart)

# CC(N)C/C(F)=C/CO
* C=C(F)CCO.CC=N, barrier 2.29 ± 0.03 eV, ΔE 0.75 ± 0.03 eV
* C=C(F)CCO.C=CN, barrier 2.71 ± 0.03 eV, ΔE 0.88 ± 0.03 eV
* CC(N)C=C=CCO.F, barrier 3.11 ± 0.03 eV, ΔE 1.10 ± 0.03 eV
* C[C@@H]1C[C@@](F)(CCO)N1, barrier 3.15 ± 0.03 eV, ΔE -0.11 ± 0.03 eV
* C=CC/C(F)=C/CO.N, barrier 3.29 ± 0.03 eV, ΔE 0.74 ± 0.03 eV
* C=C=C(F)CC(C)N.O, barrier 3.35 ± 0.03 eV, ΔE 1.20 ± 0.03 eV
* C.N=CC/C(F)=C/CO, barrier 3.78 ± 0.09 eV, ΔE 0.77 ± 0.03 eV
* C/C(F)=C/CO.CC=N, barrier 4.26 ± 0.03 eV, ΔE 0.73 ± 0.03 eV